CC(=O)C(F)F with 6 partners: lowest computed barriers found (electronic energies, gas phase; relative to separate molecules; closed-shell steps only; ±0.6 kcal/mol)

| partner | products | barrier (kcal/mol) | reaction energy (kcal/mol) |
|---|---|---|---|
| pyridine | C[C@@]1(C(F)F)O[C@@H]2C=C[C@H]1C=N2 | 34.7 | +13.0 |
| trimethylphosphine | CP(C)CC(C)(O)C(F)F | 73.8 | -14.9 |
| hydrogen cyanide | C=C(OC=N)C(F)F | 38.9 | +2.6 |
| methanol | COC(C)(O)C(F)F | 30.1 | -15.3 |
| phosphaethene | C=C(OPC)C(F)F | 23.8 | -24.4 |
| phenol | CC(O)(Oc1ccccc1)C(F)F | 32.4 | -11.4 |